Computed reactions and their energies (gas phase, no zero-point energy; products apart; machine-learned potential, ±2 kJ/mol)

reactant: CP(C)CC(=O)/C=C(\[O-])CC=O
product: C=C([O-])C(C=O)C(=O)CP(C)C
reaction energy: 83 kJ/mol


reactant: CB[SiH](CO)C(C)=O
product: C=O.CB/[SiH]=C(/C)O
reaction energy: 175 kJ/mol

reactant: CB[SiH](CO)C(C)=O
product: CB/[Si](CO)=C(/C)O
reaction energy: 82 kJ/mol

reactant: CB[SiH](CO)C(C)=O
product: CB[Si]1(C(C)=O)CO1.[H][H]
reaction energy: 90 kJ/mol

reactant: CB[SiH](CO)C(C)=O
product: C=C(O)[SiH](BC)CO
reaction energy: 34 kJ/mol